Computed reactions, easiest found (gas phase, electronic energies; relative to separate molecules; machine-learned potential, ±0.8 kcal/mol)

Reactant: C/N=C1\NS1.CC(S)=C(O)O
Product: CC(=S)C(O)(O)N(C)C1NS1
Barrier: 26 kcal/mol
Reaction energy: -23 kcal/mol